Computed activation energies (electronic energies, gas phase; machine-learned potential, ±0.6 kcal/mol)

reactant: C=C(C(C)=S)C(C)=C=S
product: CC(=S)C1=C(C)C(=S)C1
barrier: 25.3 kcal/mol

reactant: C=C(C(C)=S)C(C)=C=S
product: C/C([S-])=C1/CC1(C)C#[S+]
barrier: 48.9 kcal/mol

reactant: C=C1CCN(O)C1=C=O
product: C=C1CC=NC1=C=O.O
barrier: 45.2 kcal/mol

reactant: C=C1CCN(O)C1=C=O
product: C=C(C#CO)CCN=O
barrier: 56.7 kcal/mol

reactant: C=C1CCN(O)C1=C=O
product: C=C1C=C([O-])[N+](=O)CC1
barrier: 65.0 kcal/mol

reactant: C=C1CCN(O)C1=C=O
product: C=C(CC)C(=C=O)N=O
barrier: 101.8 kcal/mol